Isomers, calculated energies in kcal/mol (electronic energies, gas phase; best shapes found; from a machine-learned potential, ±0.6 kcal/mol)

| isomer | energy |
|---|---|
| CCCC(=C=O)CN | 0.0 |
| CCC[C@@H]1C(=O)[C@@H]1N | 19.4 |
| CCC/C([C]O)=C/N | 34.4 |
| CCCC1=C(O)C1N | 34.4 |

| isomer | energy |
|---|---|
| C#CC1(C)CNCC1=C | 0.0 |
| C#CC(C)(C=N)C(=C)C | 4.5 |
| C#CC1(C)C=NC1(C)C | 8.7 |

| isomer | energy |
|---|---|
| COCC(C)=C=S | 0.0 |
| COCC#CSC | 16.2 |
| C=[S+]/[C-]=C/COC | 53.3 |

| isomer | energy |
|---|---|
| CNC(O)/C=C\O | 0.0 |
| C/N=C/C(O)CO | 0.3 |
| CNC(O)/C=C/O | 4.5 |
| CN[C@@H]1O[C@H]1CO | 16.1 |

| isomer | energy |
|---|---|
| CC1SCCSC1=C=O | 0.0 |
| C/C=C(/C=O)SCC=S | 15.9 |
| C=CS[C@@H](C)[C@@H]1SC1=O | 17.0 |
| C/C=C(\C=O)SCC=S | 17.2 |

| isomer | energy |
|---|---|
| CC[C@@]1(C)/C(=C\F)[C@@H]1N | 0.0 |
| C[C@@H]1/C(=C/F)[C@]1(C)CN | 0.7 |
| CCC(C)(C#CF)CN | 12.7 |

| isomer | energy |
|---|---|
| O=C(O)C1=CCNC1 | 0.0 |
| O=C=C1CNCC1O | 26.9 |
| O=C=CCNCC=O | 33.3 |
| C=NCC(=C=O)CO | 40.5 |
| O=CCNCC#CO | 63.8 |

| isomer | energy |
|---|---|
| C/C(Cl)=N/OCC(C)O | 0.0 |
| C/C(Cl)=N/OCCCO | 0.6 |
| C=C(Cl)NOCCCO | 17.6 |

| isomer | energy |
|---|---|
| N=C(/C=C/O)CO | 0.0 |
| OC(O)/C=C1\CN1 | 27.1 |
| OC(O)[C@@H]1[C@@H]2CN12 | 35.0 |

| isomer | energy |
|---|---|
| CNC(N)(O)C=N | 0.0 |
| CC(=N)C(N)NO | 29.1 |
| CC(N)(C=N)NO | 30.6 |
| C[C@@]1(NO)N[C@@H]1N | 45.3 |